Calculated barriers (gas phase, no zero-point energy; closed-shell steps only; machine-learned potential, ±0.6 kcal/mol)

C[C@@H]1C[C@@H](C)[O:3][C@@H:1]1[CH3:2]>>C[C@H](C[C@@H](C)[OH:3])[CH:1]=[CH2:2]
broken C1-O3, C2-H4; formed O3-H4
barrier 67 kcal/mol

C[C@H]1[C@@H](C)[O:3][C@H:1](C)[CH2:2]1>>C[C@@H]([C@@H](C)[OH:3])/[CH:2]=[CH:1]/C
broken C1-O3, C2-H4; formed O3-H4
barrier 85 kcal/mol

C[C@@H]1C[C@@H:1]([CH3:2])[C@@H:3](C)O1>>CC1C[CH2:1][C:3](C)([CH3:2])O1
broken C1-C2, C3-H4; formed C1-H4, C2-C3
barrier 122 kcal/mol


C[C@@H]1C[C@H:1]([OH:2])[C:3]([NH:4]O)=N1>>CC(C[CH:1]=[O:2])/N=[C-:3]/[NH2+:4]O
broken C1-C3, O2-H5; formed N4-H5
barrier 64 kcal/mol

C[C@@H]1N=C(NO)[C@H:2]([OH:3])[CH2:1]1>>CC1N=C(NO)[CH:2]=[CH:1]1.[OH2:3]
broken C1-H4, C2-O3; formed O3-H4
barrier 71 kcal/mol

C[C@@H]1N=C(NO)[C@H:2]([OH:3])[CH2:1]1>>CC(/N=C(/NO)[CH:2]=[O:3])[CH3:1]
broken C1-C2, O3-H4; formed C1-H4
barrier 89 kcal/mol

C[C@@H]1C[C@H:1]([OH:2])[C:3](NO)=N1>>CC(C[CH:1]=[O:2])/N=[CH:3]/NO
broken C1-C3, O2-H4; formed C3-H4
barrier 91 kcal/mol


C=[C:1]=C(N)/C(C)=C(/C)[OH:2]>>C=[CH:1]/C(N)=C(/C)C(C)=[O:2]
broken O2-H3; formed C1-H3
barrier 11 kcal/mol

C/C(=[C:3](\C)C(N)=[C:2]=[CH2:1])[OH:4]>>CC([C:3]1(C)C(N)=[C:2]1[CH3:1])=[O:4]
broken O4-H5; formed C1-H5, C2-C3
barrier 42 kcal/mol

C=[C:1]=C(/C(C)=C(/C)O)[NH2:2]>>C=[CH:1]C(/C(C)=C(/C)O)=[NH:2]
broken N2-H3; formed C1-H3
barrier 55 kcal/mol

C=[C:1]=[C:2](N)/[C:3](C)=C(/C)[OH:4]>>C=[C:1]1[C@H:2](N)[C@@:3]1(C)C(C)=[O:4]
broken O4-H5; formed C1-C3, C2-H5
barrier 61 kcal/mol

C/C(C(N)=C=[CH2:1])=[C:2](\C)O>>C/C(=C(/N)C#[CH:1])[CH:2](C)O
broken C1-H3; formed C2-H3
barrier 76 kcal/mol